Calculated relative energies of isomers, kcal/mol (gas phase, no zero-point energy; best shapes found)

O=C1CSCC=C1F < OC1=C(F)C=CSC1 < OC1=CSCC=C1F < C=CC1(F)SCC1=O < C=CC(F)C(=O)C=S < FC1=C2CSCC1O2 < F[C@]12O[C@]13CSC[C@@H]23
0.0, 4.9 ± 0.6, 7.7 ± 0.6, 16.2 ± 0.6, 25.0 ± 0.6, 62.9 ± 0.6, 70.7 ± 0.6

N=C[C@@H]1N=CO[C@@H]1CN < C1=N[C@H]2CNNC[C@H]2O1 < N=COC1C=CNNC1 < C=CC(CN=N)NC=O < C=NNCC1C=NCO1 < C1NN2C[C@H]3O[C@@H]2N[C@@H]13 < C1=N[C@H]2[CH-]N[NH2+]C[C@H]2O1
0.0, 13.0 ± 0.6, 18.5 ± 0.6, 23.2 ± 0.7, 29.3 ± 0.6, 31.2 ± 0.6, 84.2 ± 0.6

C/C=C(\NN)C(C)=S < C/C=C1\NNC1(C)S < C/C=C(\N[NH-])C(C)=[SH+]
0.0, 11.2 ± 0.6, 42.9 ± 2.1

CC1(N)CNN=C1N < CC1(N)CNNC1=N < C[C@]1(N)CN2N[C@@]21N < CC(=N)CNN[C]N
0.0, 5.8 ± 0.6, 37.6 ± 0.6, 40.9 ± 0.6

O=c1[nH]cnn1Br < OC1(Br)N=CN=N1 < N=C/N=N\C(=O)Br < BrC12NC=NN1O2
0.0, 15.7 ± 0.5, 28.0 ± 0.5, 53.0 ± 0.5

CCC1N=CN=C(/N=C/N)O1 < CCC1N[C]N=C(/N=C/N)O1 < CCC1N=C=N/C(=N\CN)O1 < CCC1N=C2N=C(NCN2)O1
0.0, 38.2 ± 0.8, 52.3 ± 0.8, 61.5 ± 0.8